Lowest calculated barriers found (electronic energies, gas phase; reactants and products apart; ±0.6 kcal/mol)

Reactant: BC(F)C(=C)F.CBC(C)Cl
Product: B[C@@H](F)[C@H](F)CB(C)[C@@H](C)Cl
Reaction energy: -33.9 kcal/mol
Barrier: 9.8 kcal/mol

Reactant: BC(F)C(=C)F.CBC(C)Cl
Product: B[C@@H](F)[C@](C)(F)CB[C@@H](C)Cl
Reaction energy: -30.3 kcal/mol
Barrier: 21.4 kcal/mol

Reactant: C[C@@H]1CN[C@](C)(Cl)[C@@H]1Br
Product: CC1=NC[C@@H](C)[C@H]1Br.Cl
Reaction energy: 9.6 kcal/mol
Barrier: 19.2 kcal/mol

Reactant: C[C@@H]1CN[C@](C)(Cl)[C@@H]1Br
Product: C[C@@H]1CN[C@H](C)[C@@]1(Cl)Br
Reaction energy: 4.9 kcal/mol
Barrier: 63.9 kcal/mol

Reactant: C[C@@H]1CN[C@](C)(Cl)[C@@H]1Br
Product: C=C(Cl)[C@H](Br)[C@H](C)CN
Reaction energy: 17.2 kcal/mol
Barrier: 89.1 kcal/mol